Calculated barriers (gas phase, electronic energies; machine-learned potential)

{
 "reactant": "N=C1BOC(N)SC1",
 "reactions_kcal_mol": [
  {
   "product": "N=C1[BH2-]OC(=[NH2+])SC1",
   "barrier": 39.7,
   "error": 0.6,
   "type": "hydrogen shift"
  },
  {
   "product": "BOC(N)SCC#N",
   "barrier": 66.7,
   "error": 0.6
  }
 ]
}


{
 "reactant": "COCC1C=CO1",
 "reactions_kcal_mol": [
  {
   "product": "COC/C=C/C=O",
   "barrier": 24.9,
   "error": 0.3,
   "type": "ring opening"
  },
  {
   "product": "COC/C=C\\C=O",
   "barrier": 31.0,
   "error": 0.3,
   "type": "ring opening"
  },
  {
   "product": "COCC1=[O+][CH-]C1",
   "barrier": 63.2,
   "error": 0.3,
   "type": "[1,2] hydrogen shift"
  },
  {
   "product": "C#C.COCC=O",
   "barrier": 68.7,
   "error": 0.3,
   "type": "retro-[2+2] cycloaddition"
  }
 ]
}


{
 "reactant": "C=C(C)N(OC)C(=O)[SiH3]",
 "reactions_kcal_mol": [
  {
   "product": "C=O.CC(C)=NC(=O)[SiH3]",
   "barrier": 33.7,
   "error": 0.6,
   "type": "loss of formaldehyde"
  },
  {
   "product": "C=C(C)N=C=O.CO[SiH3]",
   "barrier": 45.7,
   "error": 0.7
  },
  {
   "product": "C=C(C)/N=C(\\O)[SiH3].C=O",
   "barrier": 52.1,
   "error": 0.6,
   "type": "loss of formaldehyde"
  },
  {
   "product": "C=C(C)/N=C(/O)[SiH3].C=O",
   "barrier": 53.8,
   "error": 0.6,
   "type": "loss of formaldehyde"
  },
  {
   "product": "C=C(C)N(OC)C(O)=[SiH2]",
   "barrier": 55.0,
   "error": 0.6,
   "type": "[1,3] hydrogen shift"
  }
 ]
}


{
 "reactant": "C[C@@]12N[C@@H]1/C2=N\\C#CF",
 "reactions_kcal_mol": [
  {
   "product": "CC(=C=NC#CF)C=N",
   "barrier": 34.2,
   "error": 0.6
  },
  {
   "product": "CC1=C2N=C=C(F)C2N1",
   "barrier": 35.1,
   "error": 2.1,
   "type": "[1,5] shift of a group"
  },
  {
   "product": "C=C1NC=C1N=C=CF",
   "barrier": 37.9,
   "error": 0.7
  },
  {
   "product": "CC12NC1=C2N=C=CF",
   "barrier": 47.1,
   "error": 0.7,
   "type": "[1,5] hydrogen shift"
  }
 ]
}